Easiest reactions found, calculated (electronic energies, gas phase; products apart; machine-learned potential)

# C=CC(C)(SN)C(O)=C=CC
- C/C(=C\CC(C)C#CO)SN: barrier 1.90 ± 0.03 eV, ΔE 0.36 ± 0.03 eV
- CC#C[C@]1(O)[C@@H](C)[C@]1(C)SN: barrier 2.58 ± 0.03 eV, ΔE 0.14 ± 0.03 eV
- C#C.C/C=C/C(O)=C(\C)SN: barrier 2.60 ± 0.03 eV, ΔE 0.75 ± 0.03 eV
- C=CC(=C)SN.CCC#CO: barrier 2.61 ± 0.03 eV, ΔE 1.37 ± 0.03 eV
- C/C=C1\CCC(C)(SN)C1=O: barrier 2.82 ± 0.09 eV, ΔE -2.12 ± 0.03 eV
- C.C#CC(=O)C(C)(C=C)SN: barrier 3.59 ± 0.03 eV, ΔE 0.60 ± 0.03 eV